Isomers, calculated energies in kJ/mol (electronic energies, gas phase; best shapes found; machine-learned potential, ±2 kJ/mol)

F[BH2-]S[C@@]12COC[C@@H]1[NH2+]2 < BS[C@H]1OC[C@@H](F)[C@H]1N < BS[C@@]1(N)COC[C@H]1F < BSC1([NH3+])COC[C-]1F
0, 9, 11, 306

---

CCCS(C)(=O)=O < C=S(=O)(O)CCC < CCC=S(C)(=O)O < C=S(C)(=O)OCC < CS1(=O)(O)CCC1
0, 193, 204, 227, 255

---

CC(=O)C(C)PC=O < CC(=O)C(C)/P=C/O < C=C1O[C@@H](O)P[C@H]1C < C=C(O)C(C)PC=O
0, 17, 27, 49

---

C=C1NC[C@@H](C)[C@@H](C)[C@@H]1C < C=C(C)[C@@H](C)[C@H](C)C(C)=N < C=NC(=C)[C@@H](C)[C@H](C)CC
0, 40, 82